[R]C1C=CCC=C1: computed barriers for 20 substituents R (gas phase, electronic energies; closed-shell steps only; lowest routes found; from a machine-learned potential)

R = difluoromethyl: FC(F)C1C=CCC=C1 → FC(F)C1=C[C@@H]2C[C@@H]2C1

barrier, kJ/mol
C1=CC(c2cccs2)C=CC1 → C1=C(c2cccs2)C[C@@H]2C[C@H]12: 264 ± 3
N#Cc1ccc(C2C=CCC=C2)cc1 → N#Cc1ccc(C2=C[C@@H]3C[C@@H]3C2)cc1: 266 ± 4
C[Si](C)(C)C1C=CCC=C1 → C[Si](C)(C)C1=C[C@@H]2C[C@@H]2C1: 269 ± 3
CC1C=CCC=C1 → CC1=C[C@@H]2C[C@@H]2C1: 271 ± 1
COCC1C=CCC=C1 → COCC1=C[C@@H]2C[C@@H]2C1: 271 ± 2
CCC1C=CCC=C1 → CCC1=C[C@@H]2C[C@@H]2C1: 275 ± 1
CC(C)C1C=CCC=C1 → CC(C)C1=C[C@@H]2C[C@@H]2C1: 275 ± 2
C1=CC(C2CCC2)C=CC1 → C1=C(C2CCC2)C[C@@H]2C[C@H]12: 275 ± 2
C1=CC(C2CC2)C=CC1 → C1=C(C2CC2)C[C@@H]2C[C@H]12: 276 ± 2
C=CCC1C=CCC=C1 → C=CCC1=C[C@@H]2C[C@@H]2C1: 277 ± 2
CC(C)(C)C1C=CCC=C1 → CC(C)(C)C1=C[C@@H]2C[C@@H]2C1: 277 ± 2
ClCC1C=CCC=C1 → ClCC1=C[C@@H]2C[C@@H]2C1: 280 ± 2
COC1C=CCC=C1 → COC1=C[C@@H]2C[C@@H]2C1: 281 ± 1
CSC1C=CCC=C1 → CSC1=C[C@@H]2C[C@@H]2C1: 282 ± 2
O=C(O)CC1C=CCC=C1 → O=C(O)CC1=C[C@@H]2C[C@@H]2C1: 282 ± 2
OCC1C=CCC=C1 → OCC1=C[C@@H]2C[C@@H]2C1: 282 ± 1
CC(=O)CC1C=CCC=C1 → CC(=O)CC1=C[C@@H]2C[C@@H]2C1: 284 ± 2
FC(F)C1C=CCC=C1 → FC(F)C1=C[C@@H]2C[C@@H]2C1: 286 ± 3
FC(F)(F)C1C=CCC=C1 → FC(F)(F)C1=C[C@@H]2C[C@@H]2C1: 287 ± 3
CS(=O)C1C=CCC=C1 → CS(=O)C1=CC2CC2C1: 296 ± 3